Easiest reactions found, calculated (gas phase, electronic energies; products apart; closed-shell steps only)

{
 "reactant": "PC1NC=CCS1",
 "reactions_kcal_mol": [
  {
   "product": "C=CC=N.PC=S",
   "barrier": 43.0,
   "reaction_energy": 33.2,
   "error": 0.5,
   "type": "retro-[4+2] cycloaddition"
  },
  {
   "product": "P/C=N\\C=C/CS",
   "barrier": 53.2,
   "reaction_energy": 15.0,
   "error": 0.5
  },
  {
   "product": "C1=CN=CSC1.P",
   "barrier": 53.5,
   "reaction_energy": 16.0,
   "error": 2.1
  },
  {
   "product": "P/C=N/C=C\\CS",
   "barrier": 54.2,
   "reaction_energy": 13.9,
   "error": 0.5
  },
  {
   "product": "P=CN/C=C\\CS",
   "barrier": 54.5,
   "reaction_energy": 9.8,
   "error": 0.5
  },
  {
   "product": "C1N[C@@H]2P[C@H]1CS2",
   "barrier": 59.5,
   "reaction_energy": -10.1,
   "error": 0.6
  },
  {
   "product": "C=CCNC(P)=S",
   "barrier": 70.6,
   "reaction_energy": 2.4,
   "error": 0.6
  }
 ]
}

{
 "reactant": "C=CCC/N=C(\\COC(F)(F)F)OC",
 "reactions_kcal_mol": [
  {
   "product": "C=CC/C=N/C(=C)OC.OC(F)(F)F",
   "barrier": 75.1,
   "reaction_energy": 14.8,
   "error": 1.0
  },
  {
   "product": "CO/C(COC(F)(F)F)=N/CC1CC1",
   "barrier": 79.2,
   "reaction_energy": 6.6,
   "error": 2.2
  },
  {
   "product": "C=CC.C=N/C(=C/OC(F)(F)F)OC",
   "barrier": 80.9,
   "reaction_energy": 33.3,
   "error": 1.0,
   "type": "loss of propene"
  }
 ]
}